Calculated relative energies of isomers, eV (gas phase, electronic energies; best shapes found)

| isomer | energy |
|---|---|
| C=C1/C(=C\S)CCC1C | 0.00 |
| C=C(C=C=S)C(C)CC | 0.73 ± 0.03 |
| C=C(C#CS)C(C)CC | 1.32 ± 0.03 |

| isomer | energy |
|---|---|
| CC(=O)/C=C\CBr | 0.00 |
| C=CC(Br)C(C)=O | 0.09 ± 0.02 |
| C/C(O)=C/C=C/Br | 0.31 ± 0.02 |
| C=C(O)/C=C\CBr | 0.44 ± 0.02 |
| CC(O)=C=CCBr | 1.03 ± 0.02 |
| O=C1CC1CCBr | 1.08 ± 0.02 |

| isomer | energy |
|---|---|
| C/C=C/C(C=N)NO | 0.00 |
| C/C=C/[C@H]1NO[C@H]1N | 0.27 ± 0.02 |
| C/C=C/C(C=[NH2+])N[O-] | 1.57 ± 0.09 |

| isomer | energy |
|---|---|
| CC1=C[C@]2(F)CCC[C@H]12 | 0.00 |
| CC#CC1(F)CCCC1 | 0.41 ± 0.03 |
| C/C=C1/[C@H]2CCC[C@@]12F | 0.71 ± 0.03 |
| CC1=C(F)C12CCCC2 | 1.55 ± 0.03 |